Calculated reaction energies (gas phase, no zero-point energy; relative to separate molecules; products apart, ions in contact; closed-shell steps only; from a machine-learned potential)

ClC1(Cl)O[C@]2(Cl)C[C@H]12
  O=C(Cl)CC=C(Cl)Cl   ΔE = -165 ± 2 kJ/mol
  ClC1=CC1.O=C(Cl)Cl   ΔE = 85 ± 2 kJ/mol  (retro-[2+2] cycloaddition)
  ClCC1(Cl)C=C(Cl)O1   ΔE = -38 ± 2 kJ/mol

C=C(CC)N1C2N=S21.COC/N=C\Cl
  CCC(C)(C(Cl)/N=C/OC)N1C2N=S21   ΔE = -146 ± 4 kJ/mol  (addition)
  CC/C1=N/C=N\SC(Cl)N(COC)C1   ΔE = -154 ± 4 kJ/mol
  CC/C(C)=N/C=N\[S-].COC=[N+]=CCl   ΔE = 23 ± 9 kJ/mol

O/C=C1/CCCCS1
  C=CCCC(=S)CO   ΔE = 93 ± 2 kJ/mol
  O=CC1CCCCS1   ΔE = -15 ± 2 kJ/mol
  C=CCC/C(S)=C/O   ΔE = 91 ± 2 kJ/mol
  CCCCC(=S)C=O   ΔE = 53 ± 2 kJ/mol
  OC=C=CCCCS   ΔE = 167 ± 2 kJ/mol

C=CC(CN)CNC
  C/C=C\CN.C=NC   ΔE = 82 ± 2 kJ/mol
  C/C=C/CNC.C=N   ΔE = 88 ± 2 kJ/mol
  CNCC/C=C/CN   ΔE = 1 ± 2 kJ/mol  ([1,3] shift of a group)
  C=CC(=C)CNC.N   ΔE = 46 ± 2 kJ/mol  (loss of ammonia)
  CNCC1CCNC1   ΔE = -39 ± 2 kJ/mol
  NCC1CCCNC1   ΔE = -91 ± 2 kJ/mol
  C=CCCNC.C=N   ΔE = 98 ± 2 kJ/mol

C[C@]1(O)C=CS[C@H](O)O1
  C/C(O)=C/C=S.O=CO   ΔE = -6 ± 3 kJ/mol  (retro-[4+2] cycloaddition)
  CC(O)(CC=S)OC=O   ΔE = -17 ± 3 kJ/mol
  CC(=O)/C=C\SC(O)O   ΔE = 17 ± 3 kJ/mol
  CC(O)(/C=C\S)OC=O   ΔE = -10 ± 3 kJ/mol
  CC(O)(O)/C=C\SC=O   ΔE = 9 ± 3 kJ/mol

NC1(F)C=C(O)CO1
  F.N=C1C=C(O)CO1   ΔE = 24 ± 2 kJ/mol  (loss of hydrogen fluoride)
  F.Nc1cc(O)co1   ΔE = 47 ± 2 kJ/mol  (loss of hydrogen fluoride)
  NC1=CC(O)(F)CO1   ΔE = -4 ± 2 kJ/mol  ([1,3] shift of a group)
  N=C(F)/C=C(/O)CO   ΔE = 26 ± 2 kJ/mol

CO/C(Br)=C(/C)SCO
  C=O.COC(Br)C(C)=S   ΔE = 71 ± 3 kJ/mol  (loss of formaldehyde)
  C=O.CO/C(Br)=C(/C)S   ΔE = 79 ± 3 kJ/mol  (loss of formaldehyde)
  C=O.CO[C@]1(Br)S[C@@H]1C   ΔE = 69 ± 3 kJ/mol  (loss of formaldehyde)
  C=C=C(Br)OC.OCS   ΔE = 173 ± 3 kJ/mol

C=NPCCN.N=C/C(Cl)=C\O
  N=CC(Cl)(C=O)CNPCCN   ΔE = -82 ± 4 kJ/mol  (addition)